Lowest calculated barriers found (gas phase, electronic energies; reactants and products apart; closed-shell steps only)

reaction, barrier, reaction energy (kJ/mol)
C/N=C(\C)C1(O)CO1 >> C/N=C(\C)C(=O)CO  187 ± 2  -76 ± 2
C=C(/C(=C/O)CF)C(C)N >> C=C([C@H](C)N)[C@H](C=O)CF  286 ± 3  -16 ± 3
C=C(/C(=C/O)CF)C(C)N >> C/C(=C(\C=O)CF)C(C)N  316 ± 3  -32 ± 3
C=C(/C(=C/O)CF)C(C)N >> C[C@H]1N[C@@]1(C)/C(=C/O)CF  322 ± 3  30 ± 3
C=C(/C(=C/O)CF)C(C)N >> C[C@]1(/C(=C/O)CF)C[C@@H]1N  328 ± 9  27 ± 3
C=C(/C(=C/O)CF)C(C)N >> C.C=C(C=N)/C(=C/O)CF  371 ± 9  47 ± 3
C=C(/C(=C/O)CF)C(C)N >> C=C/C(=C/O)CF.CC=N  428 ± 3  77 ± 3
CC(=O)CC#N.CN(C)C >> CCC(=O)CC#N.CNC  329 ± 3  -17 ± 3
C=CC(=C)OC.N#CCCN >> C=C=C(CC(=N)CCN)OC  201 ± 3  48 ± 3